Easiest reactions found, calculated (gas phase, electronic energies; products apart; from a machine-learned potential, ±0.03 eV)

Start: CC(C)(N)C1=NN(S)O1

| product | reaction energy (eV) | barrier (eV) |
|---|---|---|
| CC(C)(N)C(=O)/N=N/S | -1.79 | 0.16 |

---

Start: C[C@H](N)[C@H](O)[C@H](C)NF

| product | reaction energy (eV) | barrier (eV) |
|---|---|---|
| CC(=N)[C@@H](O)[C@H](C)N.F | -1.68 | 2.03 |
| C[C@H](N)[C@H](O)[C@@](C)(N)F | -2.23 | 2.28 |
| C[C@H](F)N[C@@H](O)[C@H](C)N | -2.10 | 2.79 |
| CC(C=O)NF.CCN | 0.94 | 4.44 |